Computed reactions, easiest found (electronic energies, gas phase; products apart; closed-shell steps only; machine-learned potential)

Reactant: CC1=[NH+]C(C[BH2-]C(C)N2CS2)=C1
Product: C[C@H]1C=C(CB[C@H](C)N2CS2)N1
Barrier: 33 ± 1 kcal/mol
Reaction energy: -25 ± 1 kcal/mol

Reactant: CCP(CC)/C(C)=N\O
Product: CC.CC/P=C(/C)N=O
Barrier: 65 ± 1 kcal/mol
Reaction energy: +38 ± 2 kcal/mol

Reactant: CCP(CC)/C(C)=N\O
Product: CC.CC/P=C(\C)N=O
Barrier: 66 ± 1 kcal/mol
Reaction energy: +37 ± 1 kcal/mol